Isomers by computed energy, kcal/mol (gas phase, no zero-point energy; best shapes found; ±0.5 kcal/mol)

isomer,energy
C[C@@H](O)[C@@H]1CCOC1=O,0.0
C[C@@H]1OC(=O)[C@@H]1CCO,16.7
CC(O)C1=C(O)OCC1,24.1
CC(O)C(=C=O)CCO,33.0
CC1OC(O)=C1CCO,47.8

---

isomer,energy
C[C@@H]1O[C@@H](C)C(=O)S1,0.0
CC(=O)SC(C)C=O,2.2
CC(=S)OC(C)C=O,14.4
C=C1O[C@@H](C)[C@H](O)S1,16.8
C/C=C/OSC(C)=O,30.5
C=C(S)OC(C)C=O,31.2

---

isomer,energy
ClC1=NCNC1,0.0
C=NC(Cl)C=N,14.2
C=NC/N=C/Cl,18.7
C=NC1(Cl)CN1,27.0
ClC1=NC[NH2+][CH-]1,39.7

---

isomer,energy
C=C1CC(C)CP1C,0.0
C=CCP(C)C(=C)C,19.6
C=CCC/C(C)=P\C,22.4
C=CCC/C(C)=P/C,22.7

---

isomer,energy
CSC(=O)CBN,0.0
COC1CB(N)S1,4.3
COC(=S)CBN,12.8
CC(=S)OCBN,17.1

---

isomer,energy
C[C@@]12C=C[C@@](C)(CO1)O2,0.0
C=CC1(C)COC(=C)O1,7.5
CC1=C=CC(C)(CO)O1,49.7

---

isomer,energy
O=C(O)C(=O)CCF,0.0
O=C(O)/C(O)=C/CF,2.2
O=C(O)/C(O)=C\CF,5.9
O=C1OC1(O)CCF,28.3

---

isomer,energy
CNCC1(C)CS1,0.0
CNC/C(C)=C/S,4.1
CNCC(C)C=S,5.5

---

isomer,energy
CCC1CCNC1,0.0
CC/C=C/CNC,16.1
CC[C@@H]1C[C@H]1NC,21.2
CCCC1CN1C,24.1

---

isomer,energy
C[C@@H]1OCC[C@@]1(C)O,0.0
CCOC(C)C(C)=O,4.3
C=C(O)C(C)OCC,12.8
CCO/C(C)=C(\C)O,15.7